Computed reactions and their energies (gas phase, electronic energies; relative to the pair in contact; products in contact; ±3 kJ/mol)

reaction, reaction energy (kJ/mol)
CC#CCOC(C)=O.O=[N+]=O>>CC#C/C=[O+]\C(C)=O.O=[NH+][O-],-65
COC(C)=O.O=N[O-]>>CC(=O)[O-].CON=O,+7